Calculated reaction path (gas phase, no zero-point energy; ±1.5 kcal/mol)

C[C@]1(N)CN=N[C@]2(F)ON=C21 → CC(N)(C#N)C/N=N\C(=O)F

Reactant (Å):
C 0.061 1.874 -0.177
C 0.480 0.424 -0.000
N 1.899 0.374 0.336
C 0.289 -0.392 -1.301
N -1.101 -0.852 -1.604
N -1.794 -1.410 -0.732
C -1.171 -1.535 0.600
F -0.638 -2.758 0.698
O -2.055 -1.221 1.663
N -1.332 0.063 1.791
C -0.437 -0.292 0.928
H -0.963 1.937 -0.542
H 0.111 2.403 0.773
H 0.730 2.356 -0.887
H 2.181 -0.563 0.596
H 2.086 0.975 1.130
H 0.611 0.194 -2.156
H 0.907 -1.292 -1.253

Transition state (Å), 26.6 kcal/mol above it:
C 0.043 1.852 -0.270
C 0.446 0.408 -0.007
N 1.837 0.363 0.409
C 0.311 -0.447 -1.276
N -1.079 -0.816 -1.642
N -1.839 -1.305 -0.787
C -1.271 -1.428 0.587
F -0.453 -2.533 0.579
O -2.257 -1.522 1.513
N -0.866 0.192 2.140
C -0.520 -0.210 0.997
H -0.972 1.906 -0.662
H 0.080 2.427 0.654
H 0.732 2.287 -0.991
H 2.103 -0.574 0.689
H 1.985 0.970 1.205
H 0.725 0.093 -2.121
H 0.864 -1.381 -1.154

Product (Å), at -61.1 kcal/mol:
C 0.338 1.980 -0.670
C 0.488 0.793 0.274
N 1.897 0.623 0.605
C 0.033 -0.506 -0.393
N -1.391 -0.421 -0.741
N -2.084 -1.447 -0.714
C -1.520 -2.700 -0.309
F -1.069 -3.344 -1.388
O -1.556 -3.179 0.766
N -0.975 1.189 2.437
C -0.349 1.025 1.477
H -0.702 2.114 -0.955
H 0.687 2.887 -0.181
H 0.944 1.805 -1.557
H 2.014 -0.058 1.345
H 2.281 1.497 0.941
H 0.587 -0.613 -1.326
H 0.249 -1.361 0.254

Bond lengths, start to saddle to product (Å; atoms in order): C7–C11 1.48, 1.49, 4.29; O9–N10 1.48, 2.29, 4.71